Reactions found by calculation (gas phase, electronic energies; products apart; from a machine-learned potential)

COc1ccc(C[CH:1]([OH:2])[NH2:3])cc1 → COc1ccc(C[CH:1]=[O:2])cc1.[NH3:3] (loss of ammonia): broken C1-N3, O2-H4; formed N3-H4; barrier 42 ± 1 kcal/mol; ΔE 12 ± 1 kcal/mol

COc1ccc(C[CH:1]([OH:2])[NH2:3])cc1 → COc1ccc(C[CH:1]=[NH:3])cc1.[OH2:2] (loss of water): broken C1-O2, N3-H4; formed O2-H4; barrier 59 ± 1 kcal/mol; ΔE 15 ± 1 kcal/mol

COc1ccc([CH2:3][CH:1](N)[OH:2])cc1 → COc1ccc([CH3:3])cc1.N[CH:1]=[O:2] (fragmentation): broken C1-C3, O2-H4; formed C3-H4; barrier 73 ± 1 kcal/mol; ΔE 1 ± 1 kcal/mol

COc1cc[c:2](CC(N)[OH:1])[cH:3]c1 → COC1=C[CH2:3][C@@:2]2(C=C1)C[C@H](N)[O:1]2 (rearrangement): broken O1-H4; formed O1-C2, C3-H4; barrier 86 ± 1 kcal/mol; ΔE 38 ± 1 kcal/mol

c1coc([C:1](Cc2cccs2)([OH:2])[NH2:3])c1 → [OH2:2].c1coc([C:1](Cc2cccs2)=[NH:3])c1 (loss of water): broken C1-O2, N3-H4; formed O2-H4; barrier 52 ± 1 kcal/mol; ΔE 10 ± 1 kcal/mol

N[C:1](c1ccco1)([OH:2])[CH2:3]c1cccs1 → N[C:1](c1ccco1)=[O:2].c1csc([CH3:3])c1 (fragmentation): broken C1-C3, O2-H4; formed C3-H4; barrier 69 ± 2 kcal/mol; ΔE -3 ± 1 kcal/mol

NC(O)(C[c:2]1cc[cH:3]s1)c1occ[cH:1]1 → N[C@]1(O)C[C@@H:2]2C=C[C@H:3](S2)[c:1]2ccoc21 (rearrangement): broken C1-H4; formed C1-C3, C2-H4; barrier 103 ± 1 kcal/mol; ΔE 74 ± 1 kcal/mol

NC(O)(C[c:2]1cc[cH:3]s1)c1occ[cH:1]1 → N[C@]1(O)C[C@H:2]2C=C[C@@H:3](S2)[c:1]2ccoc21 (rearrangement): broken C1-H4; formed C1-C3, C2-H4; barrier 107 ± 1 kcal/mol; ΔE 77 ± 1 kcal/mol